Lowest calculated barriers found (electronic energies, gas phase; products apart)

C=CC(O/C=C\C#N)OC(F)(F)F
  N#CC(C=O)C/C=C/OC(F)(F)F   Ea = 33.0 ± 0.9 kcal/mol, ΔE = -10.4 ± 0.9 kcal/mol  ([3,3] sigmatropic shift)


C=CC(O/C=C\S(C)=O)C(=O)O
  C=CC1OC2[CH-][S+](C)OC1(O)O2   Ea = 38.2 ± 0.8 kcal/mol, ΔE = 27.5 ± 0.8 kcal/mol
  C=C/C(O/C=C\[S+](C)O)=C(/[O-])O   Ea = 43.1 ± 0.8 kcal/mol, ΔE = 39.6 ± 0.9 kcal/mol  ([1,6] hydrogen shift)
  CS(=O)/C=C\OC1CCOC1=O   Ea = 83.3 ± 0.9 kcal/mol, ΔE = -7.8 ± 0.8 kcal/mol


C=CCO/C=C\[SiH3]
  C=CCC([SiH3])C=O   Ea = 30.5 ± 0.5 kcal/mol, ΔE = -16.6 ± 0.5 kcal/mol  ([3,3] sigmatropic shift)
  C=CC.O=C=C[SiH3]   Ea = 47.0 ± 0.5 kcal/mol, ΔE = -4.1 ± 0.5 kcal/mol  (loss of propene)
  [SiH2]=CC1CCCO1   Ea = 57.2 ± 2.1 kcal/mol, ΔE = 2.2 ± 0.5 kcal/mol
  C=C=C.O=CC[SiH3]   Ea = 57.3 ± 0.5 kcal/mol, ΔE = 16.7 ± 0.5 kcal/mol